[1,4] hydrogen shift, calculated reaction energy (gas phase, electronic energies; closed-shell steps only; ±2 kJ/mol)

reaction energy in kJ/mol
NB/N=N\C#CS>>N[B-]#[N+]/N=C/[C]S  69
SSC1=CCON1>>S=S=C1CCON1  -4
C/[O+]=C/CC#N>>CO[C]CC#[NH+]  158
CC(=O)c1nnc[nH]1>>C=C([O-])c1[nH]nc[nH+]1  137
CCC(=C=O)SN>>CC/C(=C\[O-])[S+]=N  51
C=C(C)N=C=NS>>C=C(C)NC#[N+][S-]  38
CCCC(=C=S)SCCN>>CCCC(=C\[S-])/[S+]=C/CN  85
CNC(F)=C=C=C=O>>C=[NH+]/C(F)=C/C#C[O-]  11
C=CONC(O)(F)C(=C)N>>C=CONC([O-])(F)C(C)=[NH2+]  49
C=C(N=C=C=NC)OC>>C=N[C]/C=N/C(=C)OC  0